Lowest calculated barriers found (gas phase, electronic energies; products apart; closed-shell steps only)

From CCO[C@@]1(C)CO[C@H]1CC
  C=O.CC/C=C(/C)OCC   Ea = 65.9 ± 0.4 kcal/mol; ΔE = 12.0 ± 0.4 kcal/mol
  C/C=C\C(C)(CO)OCC   Ea = 67.0 ± 0.4 kcal/mol; ΔE = -2.5 ± 0.4 kcal/mol

From COC[C@@H]1OC[C@@]1(N)S
  COC[C@@H]1OC[C@@]1([NH3+])[S-]   Ea = 30.3 ± 0.6 kcal/mol; ΔE = 16.6 ± 0.6 kcal/mol
  COCC1OCC1=N.S   Ea = 49.3 ± 0.6 kcal/mol; ΔE = 19.4 ± 0.6 kcal/mol
  COCC(OC)C(N)=S   Ea = 62.0 ± 0.6 kcal/mol; ΔE = -19.3 ± 0.6 kcal/mol
  COCCOCC(N)=S   Ea = 64.6 ± 0.6 kcal/mol; ΔE = -19.0 ± 0.6 kcal/mol
  C=C(N)S.COCC=O   Ea = 65.5 ± 0.6 kcal/mol; ΔE = 4.6 ± 0.6 kcal/mol
  C=O.COC/C=C(\N)S   Ea = 66.7 ± 0.6 kcal/mol; ΔE = 7.8 ± 0.7 kcal/mol
  CO/C=C/C(N)(S)CO   Ea = 68.4 ± 0.6 kcal/mol; ΔE = -11.2 ± 0.6 kcal/mol

From C=C(CN)C(C)F
  C=CC(=C)CN.F   Ea = 57.8 ± 0.5 kcal/mol; ΔE = 12.9 ± 0.5 kcal/mol
  C/C=C(/CN)CF   Ea = 67.9 ± 0.5 kcal/mol; ΔE = 3.1 ± 0.5 kcal/mol
  C[C@@H](F)[C@]1(C)CN1   Ea = 75.0 ± 0.5 kcal/mol; ΔE = 6.7 ± 0.5 kcal/mol
  C[C@@H](F)[C@@]1(C)CN1   Ea = 76.9 ± 0.5 kcal/mol; ΔE = 7.0 ± 0.5 kcal/mol
  C=CC(C)F.C=N   Ea = 79.0 ± 2.1 kcal/mol; ΔE = 24.0 ± 0.5 kcal/mol